Substituent effects on [R]CC#N with acetic acid (addition), calculated (gas phase, no zero-point energy; relative to separate molecules; lowest routes found; machine-learned potential, ±3 kJ/mol)

R = hydroxy: CC(=O)O.N#CCO → C=C(O)OC(=N)CO

barrier, kJ/mol
CC(=O)O.N#CCO → C=C(O)OC(=N)CO: 183
CC(=O)O.N#CCCl → C=C(O)OC(=N)CCl: 185
CC(=O)O.N#CCN → C=C(O)OC(=N)CN: 185
CC(=O)O.CSCC#N → C=C(O)OC(=N)CSC: 188
CC(=O)O.N#CCOC(F)(F)F → C=C(O)OC(=N)COC(F)(F)F: 190
CC(=O)O.N#CCc1ccco1 → C=C(O)OC(=N)Cc1ccco1: 193
CC(=O)O.CN(C)CC#N → C=C(O)OC(=N)CN(C)C: 203